[R]C(C=C)C=O ([1,3] hydrogen shift): calculated barriers against R (electronic energies, gas phase; closed-shell steps only; lowest routes found; machine-learned potential)

R = fluoromethyl: C=CC(C=O)CF → C=C/C(=C/O)CF

| R | barrier (kJ/mol) | reaction energy (kJ/mol) |
|---|---|---|
| acetamido | 137 ± 3 | -13 ± 3 |
| formyl | 247 ± 1 | -40 ± 1 |
| dihydroxyboryl | 249 ± 2 | -7 ± 2 |
| methoxycarbonyl | 256 ± 2 | -29 ± 2 |
| carbamoyl | 262 ± 2 | 11 ± 2 |
| vinyl | 271 ± 1 | -6 ± 1 |
| fluoromethyl | 273 ± 2 | 14 ± 2 |
| dimethylphosphino | 275 ± 2 | 11 ± 2 |
| trifluoromethyl | 275 ± 3 | 8 ± 3 |
| oxiranyl | 277 ± 1 | -13 ± 1 |
| isopropenyl | 277 ± 1 | 13 ± 1 |
| hydroxymethyl | 288 ± 1 | 8 ± 1 |
| cyclobutyl | 291 ± 2 | 18 ± 2 |
| isopropyl | 292 ± 1 | 22 ± 1 |
| tert-butyl | 292 ± 2 | 33 ± 2 |
| aminomethyl | 293 ± 2 | 8 ± 2 |
| carboxymethyl | 294 ± 2 | 9 ± 2 |
| cyanomethyl | 294 ± 2 | 12 ± 2 |
| ethyl | 296 ± 1 | 10 ± 1 |